Addition, calculated (gas phase, no zero-point energy; relative to separate molecules; closed-shell steps only; from a machine-learned potential)

reaction energy, barrier in kcal/mol
C=CN(C)C.CC(=O)NC1CO1 → C/C(=N/[C@H]1CO1)O[C@H](C)N(C)C: 1.9 ± 0.8, 31.1 ± 0.8
CCC1(N)C=C1.OC1=NSCN1 → CC[C@]1(N)C[C@H]1N1CSN=C1O: -45.7 ± 0.8, 36.8 ± 0.8
O=C(O)CC1CO1.[SiH4] → O[C@H](C[C@H]1CO1)O[SiH3]: -26.9 ± 0.6, 39.1 ± 0.6
C#N.CC(=O)C1CO1 → C=C(OC=N)C1CO1: 4.9 ± 0.6, 39.3 ± 0.6
N#CCC1CO1.NO → N=C(CC1CO1)ON: -10.9 ± 0.6, 50.5 ± 0.6
SC1CO1.c1ccoc1 → C1=CO[C@H](S[C@@H]2CO2)C1: -7.3 ± 0.6, 50.9 ± 0.6
C=C(C)C1CO1.CCO → CCOC[C@H](C)[C@H]1CO1: -15.3 ± 0.4, 58.5 ± 0.4
C#[N+][O-].CN(C)C1CO1 → CN(C)[C@H]1O[C@H]1/C=N\O: -35.3 ± 0.7, 58.8 ± 2.1
N#CC1CO1.c1ccoc1 → C(=NC1C=COC1)=C1CO1: 38.2 ± 0.7, 58.9 ± 0.7
C=CC=C.CN(C)C1CO1 → C/C=C\CC1(N(C)C)CO1: -23.0 ± 0.7, 59.2 ± 0.7
FC1CO1.c1ccncc1 → F[C@]1([C@H]2C=CCC=N2)CO1: 4.5 ± 0.7, 66.9 ± 0.7
CSC1CO1.c1cc[nH]c1 → CS[C@H]1O[C@@H]1[C@@H]1C=CCN1: 1.8 ± 0.7, 68.2 ± 0.7
C=C(C)C1CO1.c1ccncc1 → C=C(C)[C@H]1O[C@H]1[C@H]1C=CCN=C1: 7.0 ± 0.9, 69.8 ± 0.9
C=CN(C)C.CC1CO1 → C[C@H](N(C)C)[C@]1(C)CO1: -21.9 ± 0.6, 73.6 ± 0.8
C=CN(C)C.OCC1CO1 → CN(C)CC[C@H]1O[C@@H]1CO: -22.4 ± 0.7, 101.5 ± 0.8